Partners for O=CCBr: lowest computed barriers found (gas phase, electronic energies; relative to separate molecules; ±1.8 kJ/mol)

| partner | products | barrier (kJ/mol) | reaction energy (kJ/mol) |
|---|---|---|---|
| hydrogen bromide | OC(Br)CBr | 88 | -60 |
| hydrazine | NNC(O)CBr | 93 | -74 |
| pyrrole | BrC[C@H]1O[C@H]2C=C[C@@H]1N2 | 96 | 36 |
| methanethiol | CSC(O)CBr | 135 | -71 |
| silane | [SiH3]OCCBr | 148 | -181 |
| hydrogen cyanide | N=CO/C=C/Br | 162 | -1 |